Calculated reactions (electronic energies, gas phase; relative to separate molecules; closed-shell steps only; from a machine-learned potential)

reactant: O=[C:1]1[S:2][C@@H:3]2C[C@H:4]12
product: O=[C:1]=[CH:4]C[CH:3]=[S:2]
bonds: broken C1–S2, C3–C4
barrier: 28.8 ± 0.5 kcal/mol

reactant: O=[C:1]1[S:2][C@@H]2[CH2:3][C@@H:4]21
product: O=[C:1]=[CH:4]C1[S:2][CH2:3]1
bonds: broken C1–S2, C3–C4; formed S2–C3
barrier: 48.5 ± 0.4 kcal/mol

reactant: O=C1[S:1][C@@H:2]2[CH2:3][C@H:4]12
product: O=C1[S:1][CH2:3][CH:2]=[CH:4]1
bonds: broken S1–C2, C3–C4; formed S1–C3
barrier: 54.7 ± 2.1 kcal/mol

reactant: O=C1[S:1][C@@H:2]2[CH2:3][C@H:4]12
product: O=C1[S:1][CH:4]1[CH:2]=[CH2:3]
bonds: broken S1–C2, C3–C4; formed S1–C4
barrier: 67.6 ± 2.0 kcal/mol

reactant: O=[C:1]1[C@@H]2[C@H]([S:2]1)[CH2:3]2
product: O=[C:1]1[C@@H]2[C@H]([SH:2])[C@@H:3]21
bonds: broken C1–S2, C3–H4; formed C1–C3, S2–H4
barrier: 80.1 ± 0.5 kcal/mol

reactant: C1[C@H]2SC(=[O:1])[C@@H:2]12
product: C1C2SC([OH:1])=[C:2]12
bonds: broken C2–H3; formed O1–H3
barrier: 86.0 ± 0.4 kcal/mol


reactant: CC(=O)[C:1]1([O:2]O)N=C(N)C[NH:3]1
product: CC(=O)[C:1]1=[N:3]CC(N)=N1.O[OH:2]
bonds: broken C1–O2, N3–H4; formed O2–H4
barrier: 44.2 ± 0.8 kcal/mol

reactant: CC(=O)C1(O[OH:1])NC[C:3](N)=[N:2]1
product: CC(=O)[C@@]12NC[C@@:3](N)([O:1]O1)[NH:2]2
bonds: broken O1–H4; formed O1–C3, N2–H4
barrier: 46.6 ± 0.8 kcal/mol

reactant: C[C:1](C1(O[OH:3])N=C(N)CN1)=[O:2]
product: C[C@:1]1([OH:2])[C@]2(N=C(N)CN2)O[O:3]1
bonds: broken O3–H4; formed C1–O3, O2–H4
barrier: 49.1 ± 0.8 kcal/mol

reactant: CC(=O)[C:1]1(OO)[N:2]=C(N)C[NH:3]1
product: CC(=O)/[C:1](OO)=[N:3]\CC(N)=[NH:2]
bonds: broken C1–N2, N3–H4; formed N2–H4
barrier: 87.8 ± 0.8 kcal/mol


reactant: C[C@H](N)[C@H:1]([NH:2]N)[O:3][SiH3]
product: CC(N)/[CH:1]=[N:2]\N.[SiH3][OH:3]
bonds: broken C1–O3, N2–H4; formed O3–H4
barrier: 43.5 ± 0.6 kcal/mol

reactant: C[C@@H]([C@H](NN)O[SiH3:2])[NH2:1]
product: C[C@H]1[C@H](NN)O[SiH2:2][NH:1]1.[H:3][H:4]
bonds: broken N1–H3, Si2–H4; formed N1–Si2, H3–H4
barrier: 47.9 ± 0.6 kcal/mol


reactant: C=C1C[CH:1]([OH:2])[CH2:3][B:4]1C
product: C=C(C[CH:1]=[CH2:3])[B:4](C)[OH:2]
bonds: broken C1–O2, C3–B4; formed O2–B4
barrier: 26.9 ± 0.6 kcal/mol

reactant: C=C1C[CH:1](O)[CH2:2][B:3]1C
product: C=C(C[C:1](O)=[CH2:2])[BH:3]C
bonds: broken C1–H4, C2–B3; formed B3–H4
barrier: 41.2 ± 0.6 kcal/mol

reactant: CB1C[CH:3]([OH:4])[CH2:2]C1=[CH2:1]
product: CB(C[CH:3]=[O:4])C([CH3:1])=[CH2:2]
bonds: broken C2–C3, O4–H5; formed C1–H5
barrier: 53.2 ± 0.6 kcal/mol

reactant: C=C1CC([OH:1])[CH2:2][B:3]1C
product: C=C1CC([CH3:2])[O:1][B:3]1C
bonds: broken O1–H4, C2–B3; formed O1–B3, C2–H4
barrier: 62.0 ± 0.6 kcal/mol

reactant: C=C1B(C)C[CH:2]([OH:3])[CH2:1]1
product: C=C1B(C)C[CH:2]=[CH:1]1.[OH2:3]
bonds: broken C1–H4, C2–O3; formed O3–H4
barrier: 65.4 ± 0.6 kcal/mol

reactant: C=C1C[CH:1]([OH:2])[CH2:3]B1C
product: C=C(C[CH:1]=[O:2])B(C)[CH3:3]
bonds: broken C1–C3, O2–H4; formed C3–H4
barrier: 81.9 ± 0.6 kcal/mol


reactant: C1NC2=[PH:2]3NC123.O=[C:1]=C=C1BC1
product: C1NC2=[P:2]3=[NH+]C123.[O-][CH:1]=C=C1BC1
bonds: broken P2–H3; formed C1–H3
barrier: 24.9 ± 2.4 kcal/mol

reactant: C1[NH:2]C2=[PH:3]3N[C:4]123.O=C=C=C1C[BH:1]1
product: O=C=C=C1C[BH-:1]1[P:3]1N[C:4]2=C1[NH2+:2]C2
bonds: broken P3–C4, P3–H5; formed B1–P3, N2–H5
barrier: 50.9 ± 0.9 kcal/mol


reactant: CC[C@@:1]1([PH2:2])[C@](C)(F)[CH2:3]1
product: CC[C:1](C(C)(F)[CH3:3])=[PH:2]
bonds: broken C1–C3, P2–H4; formed C3–H4
barrier: 64.8 ± 2.1 kcal/mol

reactant: CC[C@]1(P)C[C@@:1]1([CH3:2])[F:3]
product: CCC1(P)C[C:1]1=[CH2:2].[FH:3]
bonds: broken C1–F3, C2–H4; formed F3–H4
barrier: 66.5 ± 0.6 kcal/mol

reactant: CC[C@:1]1(P)C[C@:2]1(F)[CH3:3]
product: CC[CH:1](P)C[C:2](F)=[CH2:3]
bonds: broken C1–C2, C3–H4; formed C1–H4
barrier: 73.1 ± 2.1 kcal/mol

reactant: CC[C@]1(P)[CH2:1][C@@:2]1(C)[F:3]
product: CCC1(P)[CH:1]=[C:2]1C.[FH:3]
bonds: broken C1–H4, C2–F3; formed F3–H4
barrier: 75.6 ± 0.6 kcal/mol